Partners for CC(=O)OC1CO1: lowest calculated barriers found (electronic energies, gas phase; reactants and products apart)

ammonia: C[C@](N)(O)O[C@H]1CO1, barrier 164 ± 2 kJ/mol, ΔE 3 ± 2 kJ/mol
cyclopentadiene: C[C@]1(O[C@H]2CO2)O[C@H]2C=C[C@@H]1C2, barrier 128 ± 2 kJ/mol, ΔE 26 ± 2 kJ/mol
hydroxyborane: C[C@H](OBO)O[C@@H]1CO1, barrier 67 ± 3 kJ/mol, ΔE -159 ± 3 kJ/mol
phenol: C[C@](O)(Oc1ccccc1)O[C@H]1CO1, barrier 155 ± 2 kJ/mol, ΔE 9 ± 2 kJ/mol
dimethylamine: CC(=O)N(C)C.OC1CO1, barrier 90 ± 3 kJ/mol, ΔE -23 ± 3 kJ/mol
N,N-dimethylvinylamine: C=C(O[C@H]1CO1)O[C@@H](C)N(C)C, barrier 150 ± 4 kJ/mol, ΔE 46 ± 4 kJ/mol
1,3-butadiene: C[C@]1(O[C@H]2CO2)CC=CCO1, barrier 168 ± 2 kJ/mol, ΔE -39 ± 2 kJ/mol
ethanol: CCO[C@](C)(O)O[C@@H]1CO1, barrier 166 ± 2 kJ/mol, ΔE -10 ± 2 kJ/mol
hydrogen chloride: CC(=O)OC(Cl)CO, barrier 80 ± 2 kJ/mol, ΔE -122 ± 2 kJ/mol
silane: CC(=O)OCCO[SiH3], barrier 201 ± 2 kJ/mol, ΔE -258 ± 2 kJ/mol